Easiest computed reactions found for CS(=O)CC=N, by partner (gas phase, electronic energies; relative to separate molecules; from a machine-learned potential, ±3 kJ/mol)

| partner | products | barrier (kJ/mol) | reaction energy (kJ/mol) |
|---|---|---|---|
| hydrogen chloride | CS(=O)CC(N)Cl | 55 | -73 |
| 2-methoxybutadiene | COC1=CCC(CS(C)=O)NC1 | 123 | -139 |
| pyridine | CS(=O)CC1NC2C=CC1N=C2 | 132 | 29 |
| dimethylamine | CN(C)C(N)CS(C)=O | 141 | -74 |
| hydroxyborane | C[S+](O)/C=C/N[BH2-]O | 193 | 4 |